Easiest calculated reactions found for O=C1C=C([N+](=O)[O-])C(=O)N1, by partner (electronic energies, gas phase; relative to separate molecules; products apart, ions in contact; from a machine-learned potential)

| partner | products | barrier (kcal/mol) | reaction energy (kcal/mol) |
|---|---|---|---|
| trimethylphosphine | CP1(C)(C)ON(C2=CC(=O)NC2=O)O1 | 11.2 ± 1.0 | -26.6 ± 1.0 |
| hydrogen bromide | O=C1NC(=O)C(Br)/C1=[N+](/[O-])O | 12.2 ± 0.8 | -12.7 ± 0.8 |
| nitric acid | O=C1NC(=O)[C@]2([N+](=O)[O-])ON(O)O[C@H]12 | 31.6 ± 1.0 | -8.3 ± 1.0 |
| water | O=C1C=C(O)C(=O)N1.O=NO | 36.2 ± 0.8 | -14.6 ± 0.8 |
| methylamine | C=[NH2+].O=C1C=C(N([O-])O)C(=O)N1 | 36.8 ± 2.2 | 32.8 ± 2.2 |